Easiest reactions found, calculated (electronic energies, gas phase; reactants and products apart; closed-shell steps only; machine-learned potential)

# C=CC(=C)OC.CC(Br)CC(=O)O

| product | barrier (kJ/mol) | reaction energy (kJ/mol) |
|---|---|---|
| C=C[C@](C)(OC)OC(=O)C[C@@H](C)Br | 132 ± 4 | -47 ± 4 |
| C=C[C@H](CO/C(O)=C/[C@@H](C)Br)OC | 250 ± 4 | 77 ± 4 |

# COCC(Br)COC

| product | barrier (kJ/mol) | reaction energy (kJ/mol) |
|---|---|---|
| Br.CO/C=C/COC | 236 ± 2 | 73 ± 2 |
| C=C(Br)COC.CO | 300 ± 2 | 74 ± 2 |
| Br.COCC1COC1 | 339 ± 2 | 91 ± 2 |
| COCCC(Br)OC | 480 ± 3 | -24 ± 2 |

# BrCCc1cccs1.[SiH4]

| product | barrier (kJ/mol) | reaction energy (kJ/mol) |
|---|---|---|
| [SiH3]C1(CCBr)C=CCS1 | 185 ± 3 | -34 ± 3 |
| [SiH3][C@H]1C=C[C@H](CCBr)S1 | 185 ± 3 | -39 ± 3 |
| [SiH3]C1CC=C(CCBr)S1 | 252 ± 3 | -43 ± 3 |
| [H][H].[SiH3]C(Br)Cc1cccs1 | 323 ± 3 | 26 ± 3 |

# C=C(C)CCBr.C=COC

| product | barrier (kJ/mol) | reaction energy (kJ/mol) |
|---|---|---|
| COC(C)C/C(C)=C\CBr | 157 ± 3 | -100 ± 3 |
| C=C(CCBr)CCCOC | 160 ± 9 | -81 ± 3 |
| C=C(CCBr)CC(C)OC | 168 ± 3 | -91 ± 3 |
| Br.COC1CCC=C(C)C1 | 170 ± 3 | -100 ± 3 |
| CO/C=C\CC(C)CCBr | 371 ± 9 | -94 ± 3 |

# C#N.FC(F)CCBr

| product | barrier (kJ/mol) | reaction energy (kJ/mol) |
|---|---|---|
| FC(F)CC/N=C\Br | 285 ± 9 | -29 ± 2 |
| N=CC(Br)CC(F)F | 394 ± 2 | -29 ± 2 |
| N=CC(CBr)C(F)F | 395 ± 2 | -19 ± 2 |

# N/C(F)=C(\F)[C@H]1C[Si@H]1O

| product | barrier (kJ/mol) | reaction energy (kJ/mol) |
|---|---|---|
| NC(F)/C(F)=C\C[SiH]=O | 124 ± 3 | 1 ± 3 |
| NC(F)=C=CC[SiH](O)F | 127 ± 3 | -226 ± 3 |
| C[SiH](O)/C=C(\F)C(=N)F | 213 ± 4 | -141 ± 3 |